Easiest reactions found, calculated (electronic energies, gas phase; products apart; closed-shell steps only)

COC(=O)CCC(=O)[Si](C)(C)C
  COC(=O)[C@@H]1C[C@]1(O)[Si](C)(C)C   barrier 63.6 ± 2.2 kcal/mol, reaction energy 15.8 ± 0.8 kcal/mol
  COC(=O)C/C=C(\O)[Si](C)(C)C   barrier 69.8 ± 0.8 kcal/mol, reaction energy 7.3 ± 0.8 kcal/mol
  CO/C(O)=C\CC(=O)[Si](C)(C)C   barrier 76.7 ± 0.8 kcal/mol, reaction energy 28.9 ± 0.8 kcal/mol
  C=[Si](C)C.COC(=O)CCC=O   barrier 94.5 ± 0.9 kcal/mol, reaction energy 51.1 ± 0.8 kcal/mol
  C=O.C[Si](C)(C)C(=O)CC[C]O   barrier 109.2 ± 0.9 kcal/mol, reaction energy 88.8 ± 0.8 kcal/mol


CC(=O)CCC(=O)P(C)C
  C=C1CCC(O)(P(C)C)O1   barrier 50.8 ± 0.7 kcal/mol, reaction energy 10.4 ± 0.7 kcal/mol
  C=C(O)CCC(=O)P(C)C   barrier 71.4 ± 0.7 kcal/mol, reaction energy 11.5 ± 0.7 kcal/mol
  CC(=O)C/C=C(\O)P(C)C   barrier 74.3 ± 0.7 kcal/mol, reaction energy 8.2 ± 0.7 kcal/mol
  CC(=O)CCP(C)C.[C-]#[O+]   barrier 86.0 ± 2.1 kcal/mol, reaction energy 6.0 ± 0.7 kcal/mol
  C.CP(C)C(=O)CC=C=O   barrier 93.8 ± 0.7 kcal/mol, reaction energy 30.4 ± 0.7 kcal/mol


O=C(O)CCC(=O)C(F)(F)F
  OC1(O)CC=C(C(F)(F)F)O1   barrier 46.4 ± 0.8 kcal/mol, reaction energy 16.6 ± 0.8 kcal/mol
  O=C1CCC(O)(C(F)(F)F)O1   barrier 51.3 ± 0.8 kcal/mol, reaction energy -5.2 ± 0.8 kcal/mol
  OC1=CCC(O)(C(F)(F)F)O1   barrier 53.8 ± 0.8 kcal/mol, reaction energy 19.0 ± 0.8 kcal/mol
  O=C(O)C/C=C(\O)C(F)(F)F   barrier 77.2 ± 0.8 kcal/mol, reaction energy 8.0 ± 0.8 kcal/mol
  O=C(CC=C(O)O)C(F)(F)F   barrier 78.5 ± 0.8 kcal/mol, reaction energy 26.4 ± 0.8 kcal/mol
  O.O=C=CCC(=O)C(F)(F)F   barrier 80.4 ± 0.8 kcal/mol, reaction energy 40.7 ± 0.8 kcal/mol


Nc1ccc(C(=O)CCC(=O)c2cccs2)cc1
  NC1=C[C@@H]2O[C@]3(c4cccs4)CCC(=C2C=C1)O3   barrier 69.8 ± 1.3 kcal/mol, reaction energy 61.6 ± 1.3 kcal/mol